Computed reactions, easiest found (gas phase, electronic energies; reactants and products apart; closed-shell steps only; ±0.03 eV)

reaction, barrier, reaction energy (eV)
CCOC=C=C=C(C)[SiH3] >> C=C.CC([SiH3])=C=CC=O  2.23  +0.04
CSN=C=N.OCC1=CB1 >> CSN(C#N)C1(CO)BC1  1.50  -0.21
CSN=C=N.OCC1=CB1 >> CSN(C#N)[C@H]1B[C@@H]1CO  1.62  -0.15
FC1NC=C1Cl.O=CC1OO1 >> O[C@H](C1OO1)[C@]1(Cl)C=N[C@H]1F  0.79  -1.24
C=CC(=C(C)C)C(C)C[SiH2]O >> C/C=C1\[C@H](C)C[Si@@H](O)C1(C)C  2.49  -1.00
C=CC(=C(C)C)C(C)C[SiH2]O >> C=C[C@]1(C(C)C)O[SiH2]C[C@H]1C  2.52  -0.28
C=CC(=C(C)C)C(C)C[SiH2]O >> C=C/C(=C\C)C(C)C.C=[SiH]O  2.88  +1.77